Partners for OCCCCBr: lowest calculated barriers found (gas phase, electronic energies; reactants and products apart; closed-shell steps only; from a machine-learned potential, ±3 kJ/mol)

| partner | products | barrier (kJ/mol) | reaction energy (kJ/mol) |
|---|---|---|---|
| hydrogen cyanide | N=COCCCCBr | 223 | -57 |
| vinyl alcohol | CC(O)OCCCCBr | 196 | -100 |
| hydrazoic acid | Br.[N-]=[N+]=NCCCCO | 242 | 13 |
| dimethylborane | C.CBC(CBr)CCO | 173 | 1 |
| diazomethane | Br.C=N/N=C\CCCO | 200 | -25 |